Substituent effects on [R]C1COCO1, computed (gas phase, no zero-point energy; closed-shell steps only; lowest routes found; machine-learned potential)

R = ethyl: CCC1COCO1 → CCC(C)OC=O

R,barrier / kcal/mol,reaction energy / kcal/mol
phenyl,86.6 ± 2.0,-20.4 ± 0.4
carbamoyl,86.7 ± 2.1,-17.5 ± 0.6
4-methylphenyl,84.9 ± 2.1,-20.2 ± 0.5
tert-butyl,86.1 ± 2.0,-19.8 ± 0.4
hydroxymethyl,88.3 ± 2.0,-19.6 ± 0.3
oxiranyl,84.9 ± 2.0,-20.6 ± 0.3
cyclobutyl,84.9 ± 2.0,-21.1 ± 0.4
phenoxy,86.4 ± 2.1,-17.8 ± 0.5
4-pyridyl,87.3 ± 2.2,-20.2 ± 0.8
trimethylsilyl,81.8 ± 2.1,-20.1 ± 0.6
ethyl,84.4 ± 2.0,-20.9 ± 0.3
4-aminophenyl,85.1 ± 2.2,-20.5 ± 0.8
dimethylphosphino,85.4 ± 2.1,-20.0 ± 0.6
dimethylamino,88.5 ± 2.1,-19.6 ± 0.6
aminomethyl,85.8 ± 2.1,-20.6 ± 0.5
2-oxopropyl,86.4 ± 2.0,-20.0 ± 0.4
chloromethyl,87.4 ± 2.1,-19.4 ± 0.5
methoxymethyl,89.9 ± 2.0,-19.8 ± 0.3
2-thienyl,87.4 ± 2.1,-20.8 ± 0.7
4-(trifluoromethyl)phenyl,86.8 ± 2.3,-20.3 ± 1.1
dihydroxyboryl,85.1 ± 2.1,-20.4 ± 0.6